Isomers, calculated energies in eV (electronic energies, gas phase; best shapes found; ±0.03 eV)

isomer,energy
CS(=O)(=O)OCc1ccco1,0.00
C=C1OC=CC1OS(C)(=O)=O,0.65
C=C=CC(=O)COS(C)(=O)=O,1.22
C=S(=O)(O)OCc1ccco1,2.10
C=S1(=O)OCC2(CC=CO2)O1,2.16
CS1(=O)(O)OCc2occc21,2.19
O=S1(=O)C[C@H]2C=C[C@H](CO1)O2,2.64

isomer,energy
OCc1ccnc(O)c1,0.00
O=c1cc(CO)cc[nH]1,0.00
O=C1CC(CO)=CC=N1,1.00
OC1=CC2(CC=N1)CO2,1.90

isomer,energy
C=C(CC)[SiH](C)N,0.00
CC[C@H]1C[Si@]1(C)N,0.48
CC[C@]1(C)N[Si@@H]1C,1.15
CC[C@]1(C)N[Si@H]1C,1.18

isomer,energy
OB(O)/C=C\c1ccncc1,0.00
OB1C=CC2(C=CN=CC2)O1,1.01
OB1C=C[C@H]2C=CN=C[C@@H]2O1,1.11